Loss of formic acid, calculated (gas phase, electronic energies; products apart; ±0.6 kcal/mol)

(barrier, reaction energy; kcal/mol)
CCSN(N)C(O)O>>CCSNN.O=CO  42.7  +4.5
CCC(CNC)OC=O>>C/C=C/CNC.O=CO  51.2  +16.8
CCC(CNC)OC=O>>CC/C=C/NC.O=CO  52.7  +12.3
CCC(CNC)OC=O>>CC/C=C\NC.O=CO  53.0  +13.7